Calculated reaction energies (gas phase, no zero-point energy; relative to separate molecules; ±0.8 kcal/mol)

reaction, reaction energy (kcal/mol)
NCC1=CSC1.SN1[C@@H]2C[C@@]21S >> NCC1(SN2[C@@H]3C[C@@]32S)CSC1  -29.1